Partners for C=C(C)c1ccncc1: lowest computed barriers found (gas phase, electronic energies; relative to separate molecules; closed-shell steps only)

| partner | products | barrier (kJ/mol) | reaction energy (kJ/mol) |
|---|---|---|---|
| hydrogen chloride | C=C(C)C1=CC(Cl)NC=C1 | 44 ± 3 | 23 ± 3 |
| nitrone | CN1CC(C)(c2ccncc2)CO1 | 63 ± 4 | -116 ± 4 |
| phenol | CC(C)(c1ccncc1)C1C=CC=CC1=O | 133 ± 5 | -9 ± 5 |
| hydrogen sulfide | CC(C)=C1C=CN=CC1S | 164 ± 9 | 35 ± 3 |
| methanethiol | CSC(C)(C)c1ccncc1 | 168 ± 9 | -92 ± 3 |
| silane | C=C(C)C1=CC([SiH3])N=CC1 | 181 ± 3 | 2 ± 3 |
| hydroxylamine | CC(C)(NO)c1ccncc1 | 228 ± 3 | -86 ± 3 |